Lowest calculated barriers found (electronic energies, gas phase; reactants and products apart; ±2 kJ/mol)

Reactant: NC1([SiH3])CCOC1
Product: C=C(N)CCO[SiH3]
Barrier: 230 kJ/mol
Reaction energy: -94 kJ/mol

Reactant: NC1([SiH3])CCOC1
Product: N[SiH2]C1CCOC1
Barrier: 262 kJ/mol
Reaction energy: -122 kJ/mol

Reactant: NC1([SiH3])CCOC1
Product: N.[SiH3]C1=CCOC1
Barrier: 297 kJ/mol
Reaction energy: 43 kJ/mol

Reactant: NC1([SiH3])CCOC1
Product: N.[SiH3]C1=COCC1
Barrier: 299 kJ/mol
Reaction energy: 20 kJ/mol

Reactant: NC1([SiH3])CCOC1
Product: C1CC2(CO1)N[SiH2]2.[H][H]
Barrier: 326 kJ/mol
Reaction energy: 142 kJ/mol

Reactant: NC1([SiH3])CCOC1
Product: C=CC(N)([SiH3])CO
Barrier: 351 kJ/mol
Reaction energy: 32 kJ/mol

Reactant: NC1([SiH3])CCOC1
Product: CCOCC(=N)[SiH3]
Barrier: 404 kJ/mol
Reaction energy: 45 kJ/mol

Reactant: NC1([SiH3])CCOC1
Product: COCCC(=N)[SiH3]
Barrier: 413 kJ/mol
Reaction energy: 46 kJ/mol

Reactant: ClC#CN1CO1.N=CC1COC1
Product: C=O.N#C[C-](Cl)/[NH+]=C\C1COC1
Barrier: 33 kJ/mol
Reaction energy: -272 kJ/mol

Reactant: C=CC1=C(S)CO1
Product: C/C=C1/OCC1=S
Barrier: 106 kJ/mol
Reaction energy: -38 kJ/mol

Reactant: C=CC1=C(S)CO1
Product: C=CC(=O)C(=C)S
Barrier: 108 kJ/mol
Reaction energy: -109 kJ/mol

Reactant: C=CC1=C(S)CO1
Product: SC12CC=C1OC2
Barrier: 263 kJ/mol
Reaction energy: 166 kJ/mol

Reactant: C=CC1=C(S)CO1
Product: C/C=C1\OC=C1S
Barrier: 316 kJ/mol
Reaction energy: 8 kJ/mol

Reactant: S/C=C\c1ccco1
Product: S=C/C=C1\CC=CO1
Barrier: 114 kJ/mol
Reaction energy: 44 kJ/mol